[1,5] hydrogen shift, calculated barrier and reaction energy (electronic energies, gas phase; closed-shell steps only; machine-learned potential)

barrier, reaction energy in kJ/mol
C#Cc1cccnc1S → C=C=C1C=CC=NC1=S: 171 ± 3, 89 ± 3
N#CCc1cccnc1[N+](=O)[O-] → N#C/C=C1\C=CC=N\C1=[N+](/[O-])O: 179 ± 4, 111 ± 4
Cc1ccc(-c2cccnc2O)cc1 → CC1=CC/C(=C2/C=CC=NC2=O)C=C1: 217 ± 4, 184 ± 4
C#C/C(SC)=C(\C)N → C=C=C(SC)C(=C)N: 218 ± 2, 22 ± 2
COC12CC1=C(C)C(C)=C2C → CO[C@]12C=C1C(C)=C(C)[C@@H]2C: 251 ± 2, 49 ± 2
C=C(C)c1cccnc1CCO → CC(C)=c1cccn/c1=C\CO: 293 ± 9, 100 ± 4
C=CC1=NC(N(N)CBr)=C=N1 → C=C=C1N=CC(N(N)CBr)=N1: 369 ± 9, -170 ± 9
CCc1cccnc1CF → C/C=C1\C=CCN=C1CF: 373 ± 3, 111 ± 3
FCc1cccnc1Br → F/C=C1\C=CCN=C1Br: 374 ± 3, 97 ± 3
O=Cc1ccccn1 → O=C=C1C=CCC=N1: 381 ± 2, 140 ± 2